Substitution at carbon, calculated barrier and reaction energy (electronic energies, gas phase; relative to the pair in contact; products in contact; closed-shell steps only)

(barrier, reaction energy; kcal/mol)
- CC(=O)OCN=C=S.C[S-] → CSCOC(C)=O.N#C[S-]: 10.5 ± 0.7, -38.4 ± 0.7
- C[O-].FC(F)(F)c1ccc(CN=C=S)cc1 → COCc1ccc(C(F)(F)F)cc1.N#C[S-]: 12.3 ± 1.1, -41.1 ± 1.1
- COCN=C=S.C[O-] → COCOC.N#C[S-]: 12.7 ± 0.6, -45.3 ± 0.6
- S=C=NCCCl.[C-]#N → N#CCCN=C=S.[Cl-]: 18.0 ± 0.6, -35.4 ± 0.6
- S=C=NCC1CC1.[F-] → FCC1CC1.N#C[S-]: 19.2 ± 0.6, -18.9 ± 0.6
- OCCCN=C=S.[F-] → N#C[S-].OCCCF: 22.2 ± 0.6, -10.2 ± 0.6
- C=C[O-].S=C=NCC1CC1 → C=COCC1CC1.N#C[S-]: 22.7 ± 0.7, -15.2 ± 0.7
- COc1ccc(CN=C=S)cc1.[Cl-] → COc1ccc(CCl)cc1.N#C[S-]: 24.0 ± 0.9, 1.1 ± 0.9
- CC(=O)[O-].FCN=C=S → CC(=O)OCN=C=S.[F-]: 28.3 ± 0.6, 11.0 ± 0.6
- CC(=O)[O-].FC(F)CN=C=S → CC(=O)OCN=C=S.F[CH-]F: 79.1 ± 0.8, 70.6 ± 0.9